Calculated barriers for different R in [R]CN=C=N with hydrogen cyanide (addition) (electronic energies, gas phase; relative to separate molecules; closed-shell steps only; lowest routes found; ±0.6 kcal/mol)

R = chloromethyl: C#N.N=C=NCCCl → N=CN=C=NCCCl

| R | barrier (kcal/mol) | reaction energy (kcal/mol) |
|---|---|---|
| trifluoromethyl | 57.9 | -6.9 |
| carbamoyl | 58.0 | -7.3 |
| difluoromethyl | 58.2 | -7.0 |
| H | 58.7 | -8.0 |
| chloromethyl | 59.1 | -6.9 |
| propargyl | 59.2 | -8.7 |
| methoxymethyl | 59.2 | -8.8 |
| propynyl | 60.0 | -6.3 |
| 2-hydroxyethyl | 60.2 | -7.2 |
| dihydroxyboryl | 60.8 | -5.2 |